Computed activation energies (gas phase, electronic energies; from a machine-learned potential, ±0.8 kcal/mol)

reaction, barrier (kcal/mol)
C=CN=C=C(C)/C=C(\C)C=C >> C=C/N=C\C(C)=C/C(=C)C=C  31.2